Loss of formaldehyde, calculated barrier and reaction energy (gas phase, no zero-point energy; relative to the pair in contact; products in contact; closed-shell steps only; machine-learned potential)

barrier, reaction energy in kcal/mol
- C=[OH+].O=[N+]([O-])OCBr → C=O.O=[N+]=O.OCBr: 6.2 ± 0.6, 5.3 ± 0.6
- O=[N+]([O-])OCC(F)(F)F.[Cl-] → C=O.FC(F)(F)Cl.O=N[O-]: 89.0 ± 2.2, 10.0 ± 0.8
- CSCO[N+](=O)[O-].[N-]=[N+]=[N-] → C=O.CSN=[N+]=[N-].O=N[O-]: 38.0 ± 2.1, -3.8 ± 0.8
- CC(=O)[O-].CO[N+](=O)[O-] → C=O.CC(=O)[O-].O=NO: 34.8 ± 0.6, -36.6 ± 0.6
- C=[NH2+].NCCO[N+](=O)[O-] → C=O.C=[NH2+].NCON=O: 53.8 ± 0.7, -8.4 ± 0.7
- CO[N+](=O)[O-].[Br-] → C=O.O=NO.[Br-]: 43.0 ± 0.5, -31.6 ± 0.4
- CO[N+](=O)[O-].O=N[O-] → C=O.O=NO.O=N[O-]: 37.4 ± 0.6, -34.0 ± 0.6
- C=[O+]C.Nc1ccc(CO[N+](=O)[O-])cc1 → C=C1C=CC(=[NH2+])C=C1.C=O.CO[N+](=O)[O-]: 53.2 ± 1.1, -13.3 ± 1.1
- CO[N+](=O)[O-].[Cl-] → C=O.O=NO.[Cl-]: 39.1 ± 0.5, -34.8 ± 0.4
- CO[N+](=O)[O-].[N-]=[N+]=[N-] → C=O.O=NO.[N-]=[N+]=[N-]: 35.7 ± 0.6, -34.6 ± 0.6
- CO[N+](=O)[O-].[CH2-]C#N → C=O.CC#N.O=N[O-]: 18.5 ± 0.6, -57.4 ± 0.6
- C=[OH+].O=[N+]([O-])OCCCO → C=O.O=[N+]=O.OCCCO: 1.7 ± 0.7, -0.2 ± 0.7